Ring opening: 10 computed examples (electronic energies, gas phase; from a machine-learned potential)

(reaction energy, barrier; kcal/mol)
C=NC1=NC(OC)S1>>C=NC(=S)/N=C/OC  -12.6 ± 0.6  5.8 ± 0.6
CN1OSC(C)(N)SS1>>C/N=[S+]\SC(C)(N)S[O-]  +2.7 ± 2.1  8.3 ± 0.6
C=C(F)C1C=CN1>>C=C(F)/C=C/C=N  -23.2 ± 0.5  23.8 ± 0.5
CC1(CN)NS1>>C/C(CN)=[NH+]\[S-]  -4.0 ± 0.4  26.7 ± 0.5
ClCOC1=CC1>>C=C[C]OCCl  +6.3 ± 0.4  28.2 ± 0.4
COC1(CCl)N=C[SiH2]1>>CO/C(CCl)=N/C=[SiH2]  +8.1 ± 0.6  28.3 ± 0.6
C=C=N[C@@H]1C(N)=N[C@@H]1CO>>C=C=N/C=C(N)/N=C\CO  +0.9 ± 0.7  30.7 ± 0.7
NC12CC=C1CCC2>>C=CC1=C(N)CCC1  -26.7 ± 0.6  31.6 ± 0.6
C=NC1=NOC1C>>C=N/C(=C\C)N=O  +3.2 ± 2.1  34.7 ± 0.6
N=CC1(S)CNO1>>N=CC(=[SH+])CN[O-]  +10.4 ± 2.1  36.6 ± 2.1